Computed reactions and their energies (electronic energies, gas phase; reactants and products apart; ±0.6 kcal/mol)

C=C(F)OC(C)CS
→ C/C=C/S.CC(=O)F: reaction energy -9.1 kcal/mol
→ C[C@@H]1CS[C@](C)(F)O1: reaction energy -24.7 kcal/mol
→ C=CCS.CC(=O)F: reaction energy -7.1 kcal/mol
→ C[C@@H]1CS[C@@](C)(F)O1: reaction energy -26.2 kcal/mol
→ C=C(O)F.C=CCS: reaction energy 17.9 kcal/mol
→ C[C@@H]1CSC[C@H](F)O1: reaction energy -20.8 kcal/mol
→ C[C@@]1(F)C[C@H](CS)O1: reaction energy -8.6 kcal/mol
CN(P)/C=N/C(F)(S)C#CCl
→ CN(P)/C=[NH+]/C(F)([S-])C#CCl: reaction energy 20.0 kcal/mol  ([1,3] hydrogen shift)
→ CN(P)/C=N/C(=S)C#CCl.F: reaction energy 1.1 kcal/mol  (loss of hydrogen fluoride)
→ CN(P)/C=N/C(S)=C=C(F)Cl: reaction energy -6.5 kcal/mol  ([1,3] shift of a group)
→ CN(P)C1=NC(F)=C(S)C1Cl: reaction energy -44.2 kcal/mol
CC1NN=C1S.N#COCN
→ CC1C(S)=NN1C(=N)OCN: reaction energy -25.5 kcal/mol  (addition)
CC[C@@H]1[C@@H](Br)[C@@]1(F)SS
→ CC/C=C/C(F)(Br)SS: reaction energy -7.8 kcal/mol
→ CCC1C(Br)=C1SS.F: reaction energy 33.1 kcal/mol  (loss of hydrogen fluoride)
→ Br.CCC1=CC1(F)SS: reaction energy 32.7 kcal/mol  (loss of hydrogen bromide)
→ CCC1=C(F)C1Br.SS: reaction energy 45.8 kcal/mol